Computed reactant, transition state and product (electronic energies, gas phase; ±0.7 kcal/mol)

CC/C(N)=C(/C)NC(=N)Cl → CC/C(N)=C(/C)N=C=N.Cl (loss of hydrogen chloride)

Reactant (Å):
C -2.14 -0.44 -1.72
C -1.17 0.61 -1.16
C -0.80 0.34 0.27
N -1.81 0.65 1.19
C 0.35 -0.24 0.64
C 0.77 -0.50 2.06
N 1.23 -0.72 -0.37
C 2.48 -0.23 -0.53
N 2.95 0.77 0.09
Cl 3.39 -1.16 -1.73
H -2.44 -0.19 -2.73
H -1.67 -1.42 -1.74
H -3.03 -0.51 -1.10
H -0.27 0.65 -1.76
H -1.64 1.60 -1.21
H -2.31 1.49 0.96
H -1.54 0.63 2.15
H 0.33 0.22 2.75
H 0.48 -1.50 2.39
H 1.85 -0.40 2.15
H 1.02 -1.58 -0.85
H 3.90 0.98 -0.19

Transition state (Å), 31.6 kcal/mol above it:
C -1.96 -0.40 -1.78
C -0.95 0.54 -1.12
C -0.76 0.25 0.34
N -1.88 0.46 1.12
C 0.37 -0.26 0.87
C 0.59 -0.59 2.31
N 1.43 -0.64 -0.04
C 2.46 0.09 -0.22
N 3.43 0.76 -0.07
Cl 2.34 -1.18 -2.60
H -2.09 -0.14 -2.82
H -1.62 -1.43 -1.72
H -2.94 -0.34 -1.29
H 0.00 0.46 -1.65
H -1.29 1.57 -1.22
H -2.49 1.19 0.80
H -1.75 0.48 2.12
H 0.14 0.16 2.96
H 0.17 -1.56 2.58
H 1.65 -0.62 2.54
H 1.36 -1.30 -0.86
H 3.72 1.51 -0.68

Product (Å), at 10.0 kcal/mol:
C -1.78 -0.85 -1.59
C -1.19 0.50 -1.17
C -0.87 0.54 0.29
N -1.98 0.82 1.10
C 0.33 0.21 0.80
C 0.70 0.21 2.25
N 1.33 -0.24 -0.11
C 2.48 -0.54 0.19
N 3.59 -1.02 0.38
Cl 1.55 -1.04 -3.28
H -2.06 -0.84 -2.65
H -1.06 -1.65 -1.44
H -2.67 -1.08 -1.01
H -0.30 0.71 -1.76
H -1.91 1.29 -1.39
H -2.58 1.53 0.72
H -1.78 0.98 2.07
H 0.02 0.82 2.84
H 0.70 -0.80 2.66
H 1.70 0.62 2.38
H 1.35 -0.73 -2.04
H 4.39 -0.39 0.34

Bond lengths, start to saddle to product (Å; atoms in order): N7–H21 1.00, 1.05, 2.00; C8–Cl10 1.77, 2.70, 3.63; Cl10–H21 2.56, 1.99, 1.29


CCC#CC(C)=C=C(C)[SiH3] → CCC=C=C(C)C1=C(C)[SiH2]1

Reactant (Å):
C -3.63 -0.95 2.26
C -2.53 0.07 2.53
C -1.67 0.29 1.36
C -0.97 0.44 0.39
C -0.19 0.67 -0.79
C -0.79 1.55 -1.87
C 1.01 0.14 -0.92
C 2.21 -0.35 -1.04
C 2.48 -1.70 -1.66
Si 3.63 0.67 -0.39
H -4.27 -0.61 1.45
H -4.24 -1.10 3.15
H -3.20 -1.91 1.96
H -1.90 -0.27 3.36
H -2.97 1.02 2.83
H -1.00 2.54 -1.46
H -0.11 1.64 -2.71
H -1.73 1.13 -2.22
H 3.13 -1.60 -2.53
H 2.99 -2.36 -0.96
H 1.56 -2.19 -1.98
H 4.56 0.98 -1.50
H 4.39 -0.11 0.61
H 3.12 1.91 0.20

Transition state (Å), 46.4 kcal/mol above it:
C -2.10 -0.48 2.76
C -0.95 0.49 2.51
C -0.67 0.70 1.07
C -1.23 0.54 -0.08
C -0.65 0.56 -1.35
C -1.11 1.49 -2.44
C 0.52 -0.13 -1.40
C 1.64 -0.81 -1.31
C 1.99 -2.19 -1.77
Si 2.11 0.42 -0.03
H -3.01 -0.14 2.27
H -2.29 -0.59 3.82
H -1.85 -1.46 2.35
H -0.04 0.14 3.00
H -1.18 1.46 2.97
H -1.31 2.48 -2.03
H -0.36 1.56 -3.23
H -2.04 1.12 -2.88
H 2.86 -2.16 -2.42
H 2.25 -2.81 -0.91
H 1.16 -2.65 -2.30
H 2.93 1.56 -0.50
H 2.69 -0.21 1.18
H 0.55 1.00 0.81

Product (Å), at -0.2 kcal/mol:
C -1.53 -0.08 2.75
C -1.22 1.41 2.75
C -0.70 1.92 1.44
C -0.47 1.17 0.39
C -0.24 0.39 -0.65
C -1.29 0.13 -1.70
C 1.07 -0.24 -0.79
C 1.69 -1.04 -1.67
C 1.42 -1.71 -2.97
Si 2.75 -0.62 -0.26
H -2.29 -0.32 2.01
H -1.89 -0.40 3.73
H -0.64 -0.65 2.51
H -0.49 1.65 3.53
H -2.12 1.98 3.01
H -2.22 0.64 -1.46
H -0.94 0.48 -2.67
H -1.48 -0.94 -1.78
H 2.14 -1.38 -3.72
H 1.54 -2.79 -2.87
H 0.41 -1.50 -3.34
H 3.84 0.37 -0.37
H 3.02 -1.58 0.82
H -0.48 2.98 1.37

Bond lengths, start to saddle to product (Å; atoms in order): Si10–H24 1.47, 1.87, 5.10; C3–H24 5.19, 1.28, 1.09; C7–Si10 2.73, 2.17, 1.80


CC12CC(=CO1)NN2 → CC(=N)CC(=N)C=O

Reactant (Å):
C -0.96 1.67 -0.20
C -0.20 0.40 -0.02
C 0.54 -0.02 1.22
C 1.08 -1.25 0.48
C 1.57 -0.74 -0.72
O 1.06 0.48 -0.95
N -0.13 -1.97 0.08
N -0.96 -0.79 -0.33
H -1.40 1.72 -1.19
H -1.76 1.73 0.54
H -0.29 2.52 -0.07
H 1.30 0.70 1.52
H -0.11 -0.28 2.05
H 1.96 -1.29 -1.56
H -0.60 -2.34 0.89
H -1.13 -0.87 -1.32

Transition state (Å), 1.1 kcal/mol above it:
C -0.98 1.68 -0.21
C -0.30 0.37 0.04
C 0.54 -0.03 1.22
C 1.10 -1.26 0.50
C 1.58 -0.73 -0.71
O 1.18 0.48 -0.97
N -0.10 -1.96 0.05
N -0.96 -0.78 -0.31
H -1.38 1.71 -1.23
H -1.79 1.80 0.49
H -0.26 2.48 -0.09
H 1.27 0.73 1.49
H -0.08 -0.31 2.08
H 2.02 -1.31 -1.51
H -0.59 -2.38 0.84
H -1.29 -0.84 -1.27

Product (Å), at -80.1 kcal/mol:
C -1.59 1.68 0.16
C -1.06 0.28 0.01
C 0.40 0.14 0.31
C 1.13 -1.11 -0.13
C 2.61 -1.08 0.05
O 3.21 -0.13 0.51
N 0.66 -2.19 -0.63
N -1.77 -0.72 -0.33
H -2.67 1.71 0.02
H -1.35 2.07 1.16
H -1.11 2.34 -0.56
H 0.94 1.00 -0.09
H 0.53 0.23 1.39
H 3.12 -2.00 -0.28
H -0.35 -2.12 -0.70
H -2.74 -0.44 -0.48

Bond lengths, start to saddle to product (Å; atoms in order): C2–O6 1.57, 1.80, 4.32; N7–N8 1.50, 1.50, 2.86